Lowest calculated barriers found (gas phase, electronic energies; products apart; machine-learned potential, ±0.03 eV)

From O=C1OC[C@@H]1[C@]1(O)C=C1Cl
→ O=C1OCC1/C(O)=C/[C]Cl: energy change 0.34 eV, barrier 1.37 eV
→ C=C(Cl)C(=O)C1COC1=O: energy change -1.73 eV, barrier 1.38 eV
→ C=CC1(O)C=C1Cl.O=C=O: energy change -0.55 eV, barrier 1.92 eV
→ O=C1O[C@]2(C=C2Cl)[C@H]1CO: energy change 0.03 eV, barrier 2.33 eV

From C[C@@H]1CC(=S)[C@H]1C
→ C=CC.CC=C=S: energy change 1.21 eV, barrier 2.02 eV
→ CC1=C(S)CC1C: energy change 0.18 eV, barrier 2.25 eV
→ C[C@@H]1C=C(S)[C@H]1C: energy change 0.30 eV, barrier 2.47 eV